Calculated reaction path (gas phase, electronic energies; ±3 kJ/mol)

CC/C(C)=C/C(=O)NN → C=C(/C=C(\O)NN)CC ([1,5] hydrogen shift)

21
reactant, positions in Å
C 0.480 0.088 3.027
C 0.727 0.928 1.775
C -0.086 0.455 0.603
C -1.575 0.538 0.762
C 0.540 -0.023 -0.486
C -0.121 -0.547 -1.699
O -1.314 -0.774 -1.826
N 0.756 -0.800 -2.722
N 0.265 -1.119 -4.000
H 0.763 -0.950 2.853
H 1.063 0.466 3.864
H -0.570 0.107 3.316
H 0.458 1.967 1.985
H 1.786 0.913 1.522
H -2.078 0.644 -0.193
H -1.831 1.368 1.421
H -1.956 -0.376 1.220
H 1.624 -0.033 -0.494
H 1.638 -0.321 -2.729
H -0.673 -0.732 -4.051
H 0.140 -2.124 -4.032

21
transition state, 161 kJ/mol above the reactant
C 0.686 0.473 3.073
C 0.626 1.118 1.689
C -0.111 0.246 0.706
C -1.519 0.175 0.766
C 0.606 -0.377 -0.313
C -0.059 -0.647 -1.524
O -1.328 -0.492 -1.669
N 0.643 -0.990 -2.635
N 0.062 -1.004 -3.912
H 1.219 -0.476 3.034
H 1.201 1.123 3.780
H -0.316 0.280 3.451
H 0.099 2.071 1.758
H 1.633 1.327 1.327
H -1.658 0.048 -0.676
H -2.016 0.855 1.448
H -1.974 -0.810 0.729
H 1.687 -0.352 -0.322
H 1.637 -0.845 -2.632
H -0.566 -0.214 -3.986
H -0.515 -1.833 -3.979

21
product, +102 kJ/mol relative to the reactant
C 1.217 0.802 2.604
C 0.266 1.409 1.574
C -0.501 0.354 0.818
C -1.814 0.174 1.053
C 0.273 -0.425 -0.148
C -0.195 -0.854 -1.339
O -1.417 -0.568 -1.837
N 0.518 -1.671 -2.204
N 0.532 -1.329 -3.583
H 1.949 0.145 2.137
H 1.761 1.583 3.134
H 0.659 0.217 3.334
H -0.440 2.069 2.079
H 0.834 2.017 0.866
H -1.838 0.046 -1.222
H -2.343 0.822 1.737
H -2.371 -0.648 0.619
H 1.320 -0.602 0.056
H 1.457 -1.830 -1.879
H 0.469 -0.321 -3.686
H -0.304 -1.718 -3.996

Changing bonds at start, saddle and product (Å; atoms numbered as listed): C4-H15 1.08, 1.45, 2.28; O7-H15 2.29, 1.18, 0.97